Computed reactions, easiest found (gas phase, electronic energies; products apart; closed-shell steps only; machine-learned potential, ±0.5 kcal/mol)

Reactant: COC(=N)CCl
Product: CNC(=O)CCl
Barrier: 57 kcal/mol
Reaction energy: -17 kcal/mol

Reactant: COC(=N)CCl
Product: CO.N#CCCl
Barrier: 68 kcal/mol
Reaction energy: 18 kcal/mol

Reactant: COC(=N)CCl
Product: CO/C(N)=C\Cl
Barrier: 69 kcal/mol
Reaction energy: 16 kcal/mol

Reactant: COC(=N)CCl
Product: COC1(Cl)CN1
Barrier: 82 kcal/mol
Reaction energy: 28 kcal/mol

Reactant: COC(=N)CCl
Product: COC1=NC1.Cl
Barrier: 84 kcal/mol
Reaction energy: 48 kcal/mol

Reactant: COC(=N)CCl
Product: CO.N=C=CCl
Barrier: 85 kcal/mol
Reaction energy: 44 kcal/mol

Reactant: COC(=N)CCl
Product: CCl.COC#N
Barrier: 108 kcal/mol
Reaction energy: 28 kcal/mol

Reactant: COC(=N)C[N+](=O)[O-]
Product: C=[N+]([O-])O.COC#N
Barrier: 54 kcal/mol
Reaction energy: 40 kcal/mol

Reactant: COC(=N)C[N+](=O)[O-]
Product: COC(=N)/C=[N+](\[O-])O
Barrier: 62 kcal/mol
Reaction energy: 8 kcal/mol

Reactant: COC(=N)C[N+](=O)[O-]
Product: COC(=N)/C=[N+](/[O-])O
Barrier: 64 kcal/mol
Reaction energy: 11 kcal/mol

Reactant: COC(=N)C[N+](=O)[O-]
Product: COC(=N)CON=O
Barrier: 69 kcal/mol
Reaction energy: 1 kcal/mol

Reactant: COC(=N)C[N+](=O)[O-]
Product: C=C(NON=O)OC
Barrier: 70 kcal/mol
Reaction energy: 45 kcal/mol

Reactant: COC(=N)C[N+](=O)[O-]
Product: C=[N+]([O-])OC(=N)OC
Barrier: 75 kcal/mol
Reaction energy: 20 kcal/mol